Isomers by computed energy, kcal/mol (gas phase, electronic energies; best shapes found; machine-learned potential, ±0.3 kcal/mol)

| isomer | energy |
|---|---|
| C=CCC([O-])C=C | 0.0 |
| [CH-]=CC(O)CC=C | 19.3 |
| C=[C-]CC(O)C=C | 20.4 |
| C=[C-]C(O)CC=C | 21.0 |
| C=CC1C[CH-]CO1 | 21.9 |
| C=CCO/C=C\[CH2-] | 27.7 |

| isomer | energy |
|---|---|
| N[C@@H]1C[C@H](O)SN1 | 0.0 |
| NC(CC=O)NS | 10.3 |
| NC(/C=C\O)NS | 15.4 |
| O[C@@H]1C[C@@H](NS)N1 | 22.7 |
| [NH3+]C(CC=O)[N-]S | 52.3 |